Addition, calculated (gas phase, no zero-point energy; relative to separate molecules; from a machine-learned potential, ±4 kJ/mol)

(barrier, reaction energy; kJ/mol)
- F/C(Br)=C\S.O=CCC(O)O → OC(O)C[C@H](O)[C@@](F)(Br)C=S: 102, -81
- C=C(F)CCF.N[C@H]1[C@@H](O)[C@@H]1Cl → C[C@@](F)(CCF)O[C@@H]1[C@H](N)[C@H]1Cl: 206, -100
- C=C(F)Cl.C=CCC(=C)O → C=C(O)/C=C\CCC(F)Cl: 165, -126
- C=CC(=C)S.COCN1C=CS1 → C=CC(=C)SC1CSN1COC: 107, -96
- C[C@]1(N)O[C@H]1O.O=C=C(F)S → C[C@]1(N)O[C@H]1O/C(O)=C(\F)S: 119, -90
- C=CCC(=S)S.N/C=C(/P)CO → C[C@H](CC(=S)S)[C@@](P)(C=N)CO: 149, -86
- CC(=N)C(=S)S.O=C1C=NC1=S → CC(=N)C(=S)SC1(O)C=NC1=S: 38, -59
- C=CCC(=S)S.N/C=C(/P)CO → C=C/C=C(/S)SC(P)(CN)CO: 139, -55
- C=C(F)Cl.C=CCC(=C)O → C=CCC(=C)OC(C)(F)Cl: 214, -109